Lowest calculated barriers found (gas phase, no zero-point energy; products apart; from a machine-learned potential)

[N-]=[N+]=NCC=O

| product | reaction energy (kcal/mol) | barrier (kcal/mol) | kind |
|---|---|---|---|
| N#N.N=CC=O | -52.3 ± 0.4 | 42.6 ± 2.0 | loss of nitrogen |
| C=NC=O.N#N | -52.4 ± 0.4 | 44.4 ± 2.0 | loss of nitrogen |
| N#[N+]/N=C\C[O-] | 33.5 ± 0.5 | 52.0 ± 0.4 | [1,2] hydrogen shift |
| C=C=O.[N-]=[N+]=N | 13.0 ± 0.4 | 58.4 ± 0.6 | loss of ketene |
| C=CON=[N+]=[N-] | 48.8 ± 0.4 | 58.6 ± 0.4 | [3,3] sigmatropic shift |
| N=N/N=C/C=O | 12.1 ± 0.4 | 61.2 ± 0.5 | [1,4] hydrogen shift |
| N=N/N=C\C=O | 15.0 ± 0.4 | 63.7 ± 0.4 | [1,4] hydrogen shift |